Easiest reactions found, calculated (electronic energies, gas phase; products apart; closed-shell steps only; machine-learned potential)

# CC[C@H]1CC[C@H](OC(C)=O)C1
* CC(=O)O.CCC1C=CCC1, activation energy 48.2 ± 0.4 kcal/mol   ΔE = +15.6 ± 0.5 kcal/mol  (loss of acetic acid)
* C=C(O)O[C@H]1CC[C@H](CC)C1, activation energy 75.3 ± 0.4 kcal/mol   ΔE = +29.5 ± 0.4 kcal/mol  ([1,3] hydrogen shift)
* C/C=C/CC(CC)OC(C)=O, activation energy 90.7 ± 2.0 kcal/mol   ΔE = +13.8 ± 0.5 kcal/mol
# CC[C@H]1CC[C@H](OC)C1
* CCC1C=CCC1.CO, activation energy 67.9 ± 0.4 kcal/mol   ΔE = +16.1 ± 0.4 kcal/mol  (loss of methanol)
# CC[C@H](C(C)C)[C@@H](N)OC
* CCC(C=N)C(C)C.CO, activation energy 52.3 ± 0.7 kcal/mol   ΔE = +14.6 ± 0.7 kcal/mol  (loss of methanol)
* CC/C(=C\OC)C(C)C.N, activation energy 81.2 ± 0.7 kcal/mol   ΔE = +15.8 ± 0.7 kcal/mol  (loss of ammonia)
# C#CC1(F)CCC1
* C#CC1=CCC1.F, activation energy 63.5 ± 0.5 kcal/mol   ΔE = +14.1 ± 0.5 kcal/mol  (loss of hydrogen fluoride)
* FC=C=C1CCC1, activation energy 67.0 ± 0.5 kcal/mol   ΔE = +5.2 ± 0.5 kcal/mol  ([1,3] shift of a group)
* C#CC(=C)F.C=C, activation energy 71.1 ± 2.1 kcal/mol   ΔE = +24.1 ± 0.5 kcal/mol  (retro-[2+2] cycloaddition)
* FC1=CC12CCC2, activation energy 76.5 ± 0.6 kcal/mol   ΔE = +26.1 ± 0.5 kcal/mol
* C#CC(C)(F)C=C, activation energy 82.2 ± 2.1 kcal/mol   ΔE = -2.0 ± 0.5 kcal/mol
# NC(=O)C1CCCC1
* N=C(O)C1CCCC1, activation energy 45.4 ± 0.6 kcal/mol   ΔE = +11.4 ± 0.6 kcal/mol  ([1,3] hydrogen shift)
* NC(O)=C1CCCC1, activation energy 71.1 ± 0.6 kcal/mol   ΔE = +22.1 ± 0.6 kcal/mol  ([1,3] hydrogen shift)
* N.O=C=C1CCCC1, activation energy 79.3 ± 0.6 kcal/mol   ΔE = +38.3 ± 0.6 kcal/mol  (loss of ammonia)
* N[C@]1(O)[C@H]2CCC[C@H]21, activation energy 81.7 ± 0.6 kcal/mol   ΔE = +34.9 ± 0.6 kcal/mol
* C1CCCC1.N=C=O, activation energy 86.5 ± 0.6 kcal/mol   ΔE = +17.8 ± 0.6 kcal/mol  (loss of isocyanic acid)
* N[C@@]1(O)[C@H]2CC[C@@H]1C2, activation energy 86.8 ± 0.6 kcal/mol   ΔE = +35.6 ± 0.6 kcal/mol
# C[C@]1(Br)C[C@H]1[SiH3]
* C/C(=C/[SiH3])CBr, activation energy 51.0 ± 2.1 kcal/mol   ΔE = -7.1 ± 0.4 kcal/mol
* C=C(C)C([SiH3])Br, activation energy 51.6 ± 2.1 kcal/mol   ΔE = -6.3 ± 0.4 kcal/mol
* CC1=CC1.[SiH3]Br, activation energy 55.5 ± 0.4 kcal/mol   ΔE = +21.9 ± 0.4 kcal/mol
* Br.C=C1CC1[SiH3], activation energy 56.3 ± 0.4 kcal/mol   ΔE = +30.9 ± 0.5 kcal/mol  (loss of hydrogen bromide)
* CC(Br)CC=[SiH2], activation energy 71.7 ± 2.0 kcal/mol   ΔE = +12.1 ± 0.4 kcal/mol
# C/C=C(\S)C(CC)CO
* CCC(=S)C(CC)CO, activation energy 47.5 ± 0.6 kcal/mol   ΔE = -3.9 ± 0.6 kcal/mol
* CC=C=S.CCCCO, activation energy 76.3 ± 0.6 kcal/mol   ΔE = +26.4 ± 0.6 kcal/mol
* C/C=C(\S)CCC.C=O, activation energy 93.0 ± 0.6 kcal/mol   ΔE = +18.9 ± 0.6 kcal/mol  (loss of formaldehyde)
# CCSCNC(N)O
* CCSCNC=O.N, activation energy 40.8 ± 0.6 kcal/mol   ΔE = -5.0 ± 0.6 kcal/mol  (loss of ammonia)
* CCSCN.NC=O, activation energy 41.1 ± 0.6 kcal/mol   ΔE = +0.3 ± 0.6 kcal/mol
* CCSCNC=N.O, activation energy 43.3 ± 0.6 kcal/mol   ΔE = +6.3 ± 0.6 kcal/mol  (loss of water)
* CCSC/N=C\N.O, activation energy 43.5 ± 0.6 kcal/mol   ΔE = +5.9 ± 0.6 kcal/mol  (loss of water)
* C=NC(N)O.CCS, activation energy 53.8 ± 0.6 kcal/mol   ΔE = +20.4 ± 0.6 kcal/mol
* CCSCN.N=CO, activation energy 54.1 ± 0.6 kcal/mol   ΔE = +11.0 ± 0.6 kcal/mol
# CCC(=O)CC(S)(CF)[SiH2]O
* CC[C@]1(O)C[C@@](S)(CF)[SiH2]O1, activation energy 47.1 ± 0.8 kcal/mol   ΔE = +3.2 ± 0.8 kcal/mol
* CCC(=O)/C=C(/CF)[SiH2]O.S, activation energy 58.2 ± 0.8 kcal/mol   ΔE = +16.9 ± 0.8 kcal/mol  (loss of hydrogen sulfide)
* CC/C(O)=C/C(S)(CF)[SiH2]O, activation energy 73.5 ± 0.8 kcal/mol   ΔE = +12.4 ± 0.8 kcal/mol  ([1,3] hydrogen shift)
* CCC(C)=O.O[SiH2]C(=S)CF, activation energy 81.8 ± 0.8 kcal/mol   ΔE = +24.5 ± 0.8 kcal/mol
# C=N[C@](F)(OC(C)=S)[C@@H](C)S
* CC(=O)SC/N=C(\F)C(C)S, activation energy 14.5 ± 0.8 kcal/mol   ΔE = -16.5 ± 0.8 kcal/mol  ([3,3] sigmatropic shift)
* C=N[C@]1(F)O[C@@](C)(S)S[C@@H]1C, activation energy 34.8 ± 0.8 kcal/mol   ΔE = -9.2 ± 0.8 kcal/mol
* CC(=S)O[C@@]1(F)NCS[C@@H]1C, activation energy 45.1 ± 0.8 kcal/mol   ΔE = -17.1 ± 0.8 kcal/mol
* C=N[C@@](O)(F)[C@@H](C)SC(C)=S, activation energy 47.1 ± 0.8 kcal/mol   ΔE = -9.6 ± 0.8 kcal/mol
* C=N/C(OC(C)=S)=C(\C)S.F, activation energy 57.8 ± 0.8 kcal/mol   ΔE = +13.6 ± 0.8 kcal/mol  (loss of hydrogen fluoride)
* C/N=C(\F)OC(C)=S.CC=S, activation energy 58.8 ± 0.8 kcal/mol   ΔE = +23.8 ± 0.8 kcal/mol
# CCB(C=S)COC
* CC[BH-](C#[S+])COC, activation energy 23.0 ± 0.6 kcal/mol   ΔE = +17.4 ± 0.6 kcal/mol  ([1,2] hydrogen shift)
# CC(=O)[C@H]1CC[C@@H](O)C1
* C[C@]1(O)O[C@@H]2CC[C@H]1C2, activation energy 41.5 ± 0.4 kcal/mol   ΔE = +1.8 ± 0.4 kcal/mol
* C=C(O)[C@H]1CC[C@@H](O)C1, activation energy 71.2 ± 0.4 kcal/mol   ΔE = +12.2 ± 0.4 kcal/mol  ([1,3] hydrogen shift)
* CC(=O)C1CC=CC1.O, activation energy 73.2 ± 0.4 kcal/mol   ΔE = +15.0 ± 0.4 kcal/mol  (loss of water)
* CC=O.OC1CC=CC1, activation energy 74.9 ± 0.4 kcal/mol   ΔE = +31.0 ± 0.4 kcal/mol  (loss of acetaldehyde)
* C.O=C1O[C@@H]2CC[C@H]1C2, activation energy 76.9 ± 0.4 kcal/mol   ΔE = +0.7 ± 0.4 kcal/mol  (loss of methane)
* CCC(CC=O)C(C)=O, activation energy 86.1 ± 0.4 kcal/mol   ΔE = +6.7 ± 0.4 kcal/mol
* CC(=O)C(C)CCC=O, activation energy 89.0 ± 0.4 kcal/mol   ΔE = +8.2 ± 0.4 kcal/mol
* CC(=O)OC1CCCC1, activation energy 93.2 ± 0.4 kcal/mol   ΔE = -8.9 ± 0.4 kcal/mol